Isomers by computed energy, kcal/mol (electronic energies, gas phase; best shapes found; ±0.8 kcal/mol)

| isomer | energy |
|---|---|
| CC(C=O)S/C(O)=C/C(N)=O | 0.0 |
| C[C@H](S)[C@@H](ON)C(=O)C=C=O | 55.2 |
| CC(=S)C(ON)/C(O)=C\C=O | 64.8 |
| C[C@@H]1S[C@@](O)(C=C=O)[C@@H]1ON | 67.7 |
| C[C@H](S)[C@@H](ON)C(O)=C=C=O | 73.7 |